Loss of water, calculated (electronic energies, gas phase; closed-shell steps only; from a machine-learned potential, ±0.5 kcal/mol)

barrier in kcal/mol
CCC1(O)NOC(C)(C)O1 | CCC1=NOC(C)(C)O1.O | 48
NNC(N)C(=O)OC(O)O | NNC(N)C(=O)OC=O.O | 48
C=C(S)NC(O)F | C=C(S)/N=C/F.O | 60
CC(C)=CC(C)O | C=CC=C(C)C.O | 67
C[C@@H]1[C@@H](O)[C@@]1(C)F | CC1=CC1(C)F.O | 74
C/C=C(\C)C/C(O)=C\C | CC#CC/C(C)=C/C.O | 81